Calculated reactions, lowest barriers found (gas phase, electronic energies; closed-shell steps only; ±0.5 kcal/mol)

reactant: COC#CC#CF
product: CC(=C=O)C#CF
barrier: 61.5 kcal/mol
reaction energy: -37.9 kcal/mol